Lowest calculated barriers found (gas phase, no zero-point energy; reactants and products apart; closed-shell steps only)

CC/N=C(/C#CO)CS
- CCNC(=C=C=O)CS: barrier 32.4 ± 0.7 kcal/mol, reaction energy -32.2 ± 0.6 kcal/mol
- C=S.CCN=C=C=CO: barrier 40.1 ± 0.7 kcal/mol, reaction energy +20.1 ± 0.6 kcal/mol
- CCNC1(C#CO)CS1: barrier 54.2 ± 0.6 kcal/mol, reaction energy +3.1 ± 0.6 kcal/mol
- C=C.N=C(C#CO)CS: barrier 65.4 ± 0.6 kcal/mol, reaction energy +20.2 ± 0.6 kcal/mol
- C/C=N/C(C#CO)CS: barrier 68.2 ± 2.1 kcal/mol, reaction energy -1.9 ± 0.6 kcal/mol
- OC=C=C(CS)N1CC1: barrier 82.2 ± 0.6 kcal/mol, reaction energy +7.2 ± 0.6 kcal/mol

---

O=[N+]([O-])/C=C\Br
- [O-][N+]1=CC(Br)O1: barrier 52.1 ± 0.5 kcal/mol, reaction energy +14.8 ± 0.4 kcal/mol
- O=NO/C=C\Br: barrier 56.1 ± 0.4 kcal/mol, reaction energy -4.6 ± 0.4 kcal/mol
- [O-][N+](O)=C=CBr: barrier 59.0 ± 0.4 kcal/mol, reaction energy +33.8 ± 0.4 kcal/mol

---

O=C1CO[C@](P)(SS)[C@H]1O
- O=C(CO)C(O)C(=P)SS: barrier 51.8 ± 0.7 kcal/mol, reaction energy +4.8 ± 0.7 kcal/mol
- O=C1COC(=P)C1O.SS: barrier 54.0 ± 0.7 kcal/mol, reaction energy +23.3 ± 0.7 kcal/mol
- O/C=C(\O)COC(=P)SS: barrier 54.8 ± 0.7 kcal/mol, reaction energy +17.8 ± 0.7 kcal/mol
- O[C@H]1[C@]2(O)CO[C@@]1(SS)P2: barrier 76.8 ± 0.8 kcal/mol, reaction energy +16.6 ± 0.7 kcal/mol
- OC1=C(O)C(P)(SS)OC1: barrier 79.0 ± 0.7 kcal/mol, reaction energy +9.1 ± 0.7 kcal/mol
- OC1=CO[C@](P)(SS)[C@H]1O: barrier 81.4 ± 0.7 kcal/mol, reaction energy +12.2 ± 0.7 kcal/mol
- O=CC(=O)COC(P)SS: barrier 98.0 ± 0.7 kcal/mol, reaction energy +17.8 ± 0.7 kcal/mol

---

C#COC1(OC)CCPN1
- C#CO.COC1=NPCC1: barrier 27.5 ± 0.7 kcal/mol, reaction energy +9.4 ± 0.7 kcal/mol
- C#COC1=NPCC1.CO: barrier 55.7 ± 0.7 kcal/mol, reaction energy +18.3 ± 0.7 kcal/mol

---

C[C@]1([C@@H]2NC2=N)N=C1O
- C/C(C(=N)O)=C1\NC1=N: barrier 44.5 ± 2.2 kcal/mol, reaction energy -22.9 ± 0.6 kcal/mol

---

C/C(F)=C1\CS1.NC/C(O)=C\S
- C[C@H](F)[C@@]1([C@](O)(C=S)CN)CS1: barrier 20.2 ± 0.8 kcal/mol, reaction energy -31.2 ± 0.8 kcal/mol
- C[C@](F)([C@H]1CS1)[C@](O)(C=S)CN: barrier 24.7 ± 0.8 kcal/mol, reaction energy -31.6 ± 0.8 kcal/mol

---

CC[C@H]1C=C(CS)[C@@H]1C
- C/C=C(/C=C/CC)CS: barrier 34.2 ± 0.6 kcal/mol, reaction energy -8.5 ± 0.6 kcal/mol
- C/C=C(\C=C/CC)CS: barrier 44.4 ± 0.7 kcal/mol, reaction energy -6.7 ± 0.6 kcal/mol
- CC[C@H]1C[C@]2(CS2)[C@@H]1C: barrier 54.9 ± 0.6 kcal/mol, reaction energy -6.6 ± 0.6 kcal/mol
- C=C1C=C(CC)C1C.S: barrier 67.7 ± 0.6 kcal/mol, reaction energy +18.4 ± 0.6 kcal/mol
- CCC(C=C=CS)CC: barrier 80.2 ± 2.1 kcal/mol, reaction energy +8.2 ± 0.6 kcal/mol

---

C=NC(O)=S
- OC1=NCS1: barrier 25.8 ± 0.3 kcal/mol, reaction energy +2.3 ± 0.3 kcal/mol
- C=NC(=O)S: barrier 29.5 ± 0.4 kcal/mol, reaction energy -2.8 ± 0.3 kcal/mol
- C=N.O=C=S: barrier 32.7 ± 0.3 kcal/mol, reaction energy -8.9 ± 0.4 kcal/mol
- OCN=C=S: barrier 53.3 ± 0.3 kcal/mol, reaction energy -5.6 ± 0.4 kcal/mol
- CN1SC1=O: barrier 72.0 ± 0.4 kcal/mol, reaction energy +18.2 ± 0.3 kcal/mol

---

C=CS/C=C/S.OPSS
- C=CSC(CS)OPSS: barrier 40.0 ± 0.7 kcal/mol, reaction energy -14.0 ± 0.7 kcal/mol
- S/C=C/SCCOPSS: barrier 52.6 ± 0.7 kcal/mol, reaction energy -13.7 ± 0.7 kcal/mol

---

NC/C=C\Br
- BrCC1CN1: barrier 74.2 ± 0.4 kcal/mol, reaction energy +7.8 ± 0.3 kcal/mol
- C=CBr.C=N: barrier 77.1 ± 2.0 kcal/mol, reaction energy +23.3 ± 0.3 kcal/mol

---

CC[C@H]1C[C@](C)(N)C=C1C
- CC[C@H]1C[C@]2(C)N[C@@H]2[C@H]1C: barrier 79.2 ± 0.7 kcal/mol, reaction energy +11.4 ± 0.7 kcal/mol

---

CC/C(CN=S)=C(\F)CN
- CCC(/C=[NH+]\[S-])=C(\F)CN: barrier 45.1 ± 2.1 kcal/mol, reaction energy -14.6 ± 2.1 kcal/mol
- CCC(/C=N/S)=C(\F)CN: barrier 50.2 ± 2.1 kcal/mol, reaction energy -22.0 ± 2.1 kcal/mol
- CCC(=C=CN)CN=S.F: barrier 77.3 ± 2.1 kcal/mol, reaction energy +23.2 ± 2.1 kcal/mol